Reactions found by calculation (gas phase, no zero-point energy; products apart)

C[SiH:1]1[S:2][C:3]1=S → C[Si:1](=[S:2])[CH:3]=S (rearrangement): broken Si1–H4, S2–C3; formed C3–H4; Ea = 29.9 ± 0.4 kcal/mol   ΔE = -7.4 ± 0.4 kcal/mol

S=[C:4]1[SiH:2]([CH3:1])[S:3]1 → S=[C:4]([CH3:1])[SiH:2]=[S:3] (rearrangement): broken C1–Si2, S3–C4; formed C1–C4; Ea = 38.8 ± 0.4 kcal/mol   ΔE = -0.4 ± 0.4 kcal/mol

C[SiH:1]1[S:2][C:3]1=S → C[Si:1]([SH:2])=[C:3]=S (rearrangement): broken Si1–H4, S2–C3; formed S2–H4; Ea = 49.1 ± 2.0 kcal/mol   ΔE = +18.7 ± 0.3 kcal/mol


C=[C:1]=C1SCCC1=[C:2]=S → C=[C:1]1C2=C(CCS2)[C:2]1=S (ring closure (ring of 4)): formed C1–C2; Ea = 25.6 ± 0.6 kcal/mol   ΔE = -8.8 ± 0.6 kcal/mol

C(=[CH2:1])=[C:2]1SCC[C:3]1=C=[S:4] → C1#[C:2]SCC[C:3]#C[S:4][CH2:1]1 ([3,3] sigmatropic shift): broken C2–C3; formed C1–S4; Ea = 35.0 ± 0.6 kcal/mol   ΔE = +21.3 ± 0.7 kcal/mol

S=[C:2]=C1CCSC1=C=[CH2:1] → S=[CH:2]C1=C(C#[CH:1])SCC1 ([1,5] hydrogen shift): broken C1–H3; formed C2–H3; Ea = 41.8 ± 0.6 kcal/mol   ΔE = -9.7 ± 0.6 kcal/mol

C=C=C1C(=C=S)[CH2:3][CH2:2][S:1]1 → C=C=C(C(=C=S)[CH:3]=[CH2:2])[SH:1] (rearrangement): broken S1–C2, C3–H4; formed S1–H4; Ea = 71.5 ± 2.2 kcal/mol   ΔE = +18.7 ± 0.6 kcal/mol


CC#C/[CH:1]=C\[NH:2][CH2:3]C=[CH2:4] → CC#C[CH:1](C=[NH:2])[CH2:4]C=[CH2:3] ([3,3] sigmatropic shift): broken N2–C3; formed C1–C4; Ea = 38.5 ± 0.6 kcal/mol   ΔE = -1.1 ± 0.6 kcal/mol

C=CC[NH:1]/C=C\C#[C:2]C → C=CC/[N:1]=C/C=C=[CH:2]C ([1,5] hydrogen shift): broken N1–H3; formed C2–H3; Ea = 44.5 ± 0.7 kcal/mol   ΔE = +1.5 ± 0.6 kcal/mol

CC#C/C=[CH:1]\[NH:2][CH2:3]C=[CH2:4] → C(=[CH2:3])[CH3:4].CC#CC=[C:1]=[NH:2] (loss of propene): broken C1–H5, N2–C3; formed C4–H5; Ea = 68.2 ± 0.7 kcal/mol   ΔE = +25.9 ± 0.6 kcal/mol

C=[CH:4][CH2:3][NH:2]/C=[CH:1]\C#CC → C=[C:4]=[CH2:3].CC#C[CH2:1]C=[NH:2] (fragmentation): broken N2–C3, C4–H5; formed C1–H5; Ea = 71.5 ± 0.6 kcal/mol   ΔE = +33.1 ± 0.6 kcal/mol